Isomers, calculated energies in kcal/mol (gas phase, no zero-point energy; best shapes found; ±0.6 kcal/mol)

| isomer | energy |
|---|---|
| N#CCC(=O)CC(=O)[O-] | 0 |
| N#C/C=C(\[O-])CC(=O)O | 1 |
| N#CCC(=O)/C=C(\[O-])O | 1 |
| C=C([O-])OC(=O)CC#N | 19 |

| isomer | energy |
|---|---|
| Cc1c[nH]c(N)c1[SiH3] | 0 |
| CC1=C([SiH3])C(N)=NC1 | 4 |
| CC1=C([SiH3])C(=N)NC1 | 7 |
| C/C(CN)=C(\[SiH3])C#N | 18 |
| C/C(=C\[SiH3])CN=C=N | 32 |
| CC1C=[NH+]C([NH-])=C1[SiH3] | 45 |
| C[C@@H]1CN2C(=N)[C@]12[SiH3] | 65 |

| isomer | energy |
|---|---|
| ClCOC1=CCCC1 | 0 |
| C=C/C(=C\C)OCCl | 18 |
| ClCO[C@@H]1[C@@H]2CC[C@@H]21 | 32 |

| isomer | energy |
|---|---|
| C=C(C#CC(C)=N)OC | 0 |
| C=C(N)C#CC(=C)OC | 4 |
| COC1=C=C=C(N)CC1 | 33 |
| COC(C)=C=C1C=C1N | 35 |